Isomers by computed energy, kJ/mol (gas phase, no zero-point energy; best shapes found; machine-learned potential, ±2 kJ/mol)

C/N=C/C=N/CN < C/N=C/CN1CN1 < CN/C=C/N1CN1 < CNC1CN2CN12
0, 148, 166, 182

---

CC(=N)/C(N)=C(\C)C(C)=O < CC(=N)C(=N)/C(C)=C(/C)O < C=C(O)C(C)C(=N)C(C)=N
0, 29, 50